Calculated reaction energies (electronic energies, gas phase; products apart; machine-learned potential)

O[C@H]1CC=C2C[C@H]2O1

| product | reaction energy (kJ/mol) | kind |
|---|---|---|
| C=C(C=O)CCC=O | -155 ± 1 |  |

* * *

C=NC(Cl)(Cl)COCC

| product | reaction energy (kJ/mol) | kind |
|---|---|---|
| CCOC/C(Cl)=N/CCl | -29 ± 3 | [1,3] shift of a group |
| C=N/C(Cl)=C\OCC.Cl | 47 ± 3 | loss of hydrogen chloride |
| CCO/C=C(\Cl)NCCl | -9 ± 3 |  |
| C=C.C=NC(Cl)(Cl)CO | 70 ± 3 | loss of ethylene |
| CC1CNC(Cl)(Cl)CO1 | -102 ± 3 |  |

* * *

O=C=C=C1N=CC=CC1O

| product | reaction energy (kJ/mol) | kind |
|---|---|---|
| O=C=CC1=NC=CCC1=O | -129 ± 3 |  |
| O=CC#C/N=C\C=C/C=O | 85 ± 3 |  |
| O=C=c1cccn/c1=C\O | -93 ± 3 | [1,3] shift of a group |
| O=C=C=C1N=CC[C@H]2O[C@@H]12 | 51 ± 3 |  |
| O=C1C2=C3[C@H](O)[C@@H]1C=CN23 | 284 ± 3 |  |

* * *

C=C(C)C#CC1=CN2NN2C1

| product | reaction energy (kJ/mol) | kind |
|---|---|---|
| C=C(C)C#CC1=C[N-][NH+]=NC1 | -122 ± 3 | ring opening |